Easiest reactions found, calculated (electronic energies, gas phase; reactants and products apart; machine-learned potential)

# NPC(S)CO
→ N[PH2]1SC1CO: ΔE +15 ± 1 kcal/mol; activation energy 38 ± 1 kcal/mol
→ C=O.N.P=CS: ΔE +46 ± 1 kcal/mol; activation energy 54 ± 1 kcal/mol
→ C=CS.NPO: ΔE +3 ± 1 kcal/mol; activation energy 58 ± 1 kcal/mol
→ C=C(S)PN.O: ΔE +11 ± 1 kcal/mol; activation energy 66 ± 1 kcal/mol
→ CO.NPC=S: ΔE +24 ± 1 kcal/mol; activation energy 80 ± 1 kcal/mol
→ NPCC(O)S: ΔE -2 ± 1 kcal/mol; activation energy 92 ± 1 kcal/mol
→ C=O.NPCS: ΔE +20 ± 1 kcal/mol; activation energy 93 ± 1 kcal/mol

# S=C1CSNO1
→ C=S=N.O=C=S: ΔE -23 ± 1 kcal/mol; activation energy 12 ± 1 kcal/mol
→ SC1=CSNO1: ΔE +10 ± 1 kcal/mol; activation energy 62 ± 1 kcal/mol
→ N=O.S=C1CS1: ΔE +39 ± 1 kcal/mol; activation energy 66 ± 1 kcal/mol

# NC(O)(S)N=O
→ NC(=O)N(O)S: ΔE -21 ± 1 kcal/mol; activation energy 17 ± 1 kcal/mol
→ NC(O)([S-])[NH+]=O: ΔE +10 ± 1 kcal/mol; activation energy 24 ± 1 kcal/mol
→ NC(=S)N=O.O: ΔE +4 ± 1 kcal/mol; activation energy 38 ± 1 kcal/mol
→ NC1(O)SN1O: ΔE +3 ± 1 kcal/mol; activation energy 40 ± 2 kcal/mol

# CN(C)CCS.FC1=CB1
→ C=C(F)BSCCN(C)C: ΔE -54 ± 1 kcal/mol; activation energy 24 ± 1 kcal/mol
→ C=C(F)[BH-]1[SH+]C1CN(C)C: ΔE -39 ± 1 kcal/mol; activation energy 46 ± 1 kcal/mol
→ C=C(F)BCN(C)CCS: ΔE -30 ± 1 kcal/mol; activation energy 47 ± 1 kcal/mol
→ CN(C)CCS[C@H]1B[C@@H]1F: ΔE -1 ± 1 kcal/mol; activation energy 55 ± 1 kcal/mol

# CC/C(=C/NC)C(C)OC
→ C/C=C(\C=N\C)CC.CO: ΔE +12 ± 1 kcal/mol; activation energy 41 ± 1 kcal/mol
→ CC[C@H](/C=N/C)[C@H](C)OC: ΔE -2 ± 1 kcal/mol; activation energy 68 ± 1 kcal/mol
→ C.CCC(=C/OC)/C=N/C: ΔE +13 ± 1 kcal/mol; activation energy 74 ± 1 kcal/mol

# NC1(CN=O)CC1
→ [NH2+]=C1CCN([O-])C1: ΔE +9 ± 2 kcal/mol; activation energy 38 ± 1 kcal/mol
→ C=NO.N=C1CC1: ΔE +20 ± 1 kcal/mol; activation energy 45 ± 1 kcal/mol
→ NC1(/C=N/O)CC1: ΔE -17 ± 1 kcal/mol; activation energy 62 ± 1 kcal/mol
→ [NH3+]C1(CN=O)[CH-]C1: ΔE +70 ± 1 kcal/mol; activation energy 73 ± 1 kcal/mol